Calculated start, saddle point and product (gas phase, no zero-point energy; ±3 kJ/mol)

CPCC(C)(C)C(=S)C=O → CP1CC(C)(C)C(=S)C1O

Start (Å)
C -0.79 -2.80 0.84
P -0.55 -1.82 -0.70
C -0.94 -0.10 -0.13
C 0.30 0.75 0.19
C -0.13 2.21 0.43
C 0.98 0.23 1.45
C 1.27 0.75 -0.98
S 2.89 0.69 -0.88
C 0.74 0.93 -2.39
O -0.31 1.46 -2.65
H -0.82 -3.86 0.58
H -1.71 -2.54 1.36
H 0.06 -2.65 1.51
H -1.82 -2.09 -1.26
H -1.59 -0.12 0.75
H -1.50 0.38 -0.94
H 0.73 2.83 0.66
H -0.82 2.24 1.27
H -0.63 2.61 -0.45
H 0.25 0.19 2.26
H 1.39 -0.77 1.30
H 1.80 0.87 1.75
H 1.44 0.59 -3.16

Saddle point (Å), 147 kJ/mol above the start
C -0.63 -2.83 -0.07
P -0.78 -1.25 -1.00
C -1.06 0.02 0.28
C 0.25 0.85 0.46
C -0.06 2.34 0.45
C 0.92 0.46 1.78
C 1.20 0.52 -0.70
S 2.75 0.97 -0.76
C 0.54 -0.26 -1.80
O -0.45 0.51 -2.39
H -0.36 -3.64 -0.74
H -1.59 -3.06 0.41
H 0.13 -2.72 0.70
H -1.46 -0.62 -2.19
H -1.36 -0.44 1.23
H -1.87 0.66 -0.06
H 0.86 2.91 0.59
H -0.75 2.58 1.27
H -0.52 2.63 -0.49
H 0.25 0.70 2.61
H 1.14 -0.61 1.81
H 1.85 1.00 1.90
H 1.25 -0.75 -2.47

Product (Å), -55 kJ/mol from the start
C 0.08 -2.62 -0.10
P -1.02 -1.41 -0.95
C -1.26 -0.12 0.35
C 0.04 0.71 0.54
C -0.24 2.21 0.43
C 0.66 0.42 1.90
C 0.98 0.32 -0.60
S 2.59 0.48 -0.58
C 0.25 -0.31 -1.76
O -0.44 0.73 -2.44
H 0.40 -3.37 -0.82
H -0.50 -3.12 0.67
H 0.96 -2.16 0.35
H -1.08 0.32 -3.03
H -1.58 -0.58 1.28
H -2.08 0.52 0.02
H 0.68 2.77 0.57
H -0.95 2.50 1.21
H -0.66 2.46 -0.54
H -0.02 0.75 2.69
H 0.85 -0.64 2.04
H 1.61 0.95 2.01
H 0.95 -0.83 -2.42

Changing bonds at start, saddle and product (Å; atoms numbered as listed): P2–H14 1.41, 1.51, 2.71; P2–C9 3.47, 1.85, 1.86; O10–H14 4.09, 1.53, 0.96